Easiest reactions found, calculated (gas phase, electronic energies; reactants and products apart; closed-shell steps only)

Start: C=C(OC)C(O)CC

| product | barrier (eV) | reaction energy (eV) |
|---|---|---|
| CC[C@H]1O[C@]1(C)OC | 2.58 ± 0.01 | 0.35 ± 0.01 |
| C=C(/C=C\C)OC.O | 3.30 ± 0.01 | 0.55 ± 0.01 |
| C=C(C=O)OC.CC | 3.88 ± 0.02 | 0.63 ± 0.01 |
| C=C=C(O)CC.CO | 3.91 ± 0.01 | 1.42 ± 0.01 |

---

Start: C=CC(Br)=C=O.CC1(S)ONS1

| product | barrier (eV) | reaction energy (eV) |
|---|---|---|
| C/C=C(\Br)C(=O)SC1(C)ONS1 | 1.89 ± 0.04 | -1.65 ± 0.04 |

---

Start: C#CC(C)C=N.CPC1CO1

| product | barrier (eV) | reaction energy (eV) |
|---|---|---|
| C/P=C/CO/C=C\C(C)C=N | 2.50 ± 0.09 | -1.82 ± 0.03 |

---

Start: CC1(COC=O)CCN1

| product | barrier (eV) | reaction energy (eV) |
|---|---|---|
| C[C@]12CCN1[C@H](O)OC2 | 1.68 ± 0.03 | 0.07 ± 0.03 |
| C=C(C)COC=O.C=N | 2.69 ± 0.09 | 0.71 ± 0.03 |

---

Start: C=C1NC(C)N1.C[Si@H]1C[C@@H]1O

| product | barrier (eV) | reaction energy (eV) |
|---|---|---|
| C[Si@H]1C[C@@H]1O[C@@]1(C)N[C@H](C)N1 | 1.10 ± 0.03 | -0.95 ± 0.03 |
| C=C1N[C@H](C)N[Si@@H](C)C[C@@H]1O | 1.47 ± 0.03 | -3.64 ± 0.03 |

---

Start: S=C1CCCNS1

| product | barrier (eV) | reaction energy (eV) |
|---|---|---|
| NCCC=C1SS1 | 2.03 ± 0.02 | 0.77 ± 0.02 |
| N=CCCC(=S)S | 2.17 ± 0.02 | 0.17 ± 0.02 |
| C=NSC(=S)CC | 4.58 ± 0.02 | 0.60 ± 0.02 |

---

Start: CCC1=C=CCCC1C

| product | barrier (eV) | reaction energy (eV) |
|---|---|---|
| C=CCCCC#CCC | 2.08 ± 0.02 | -0.23 ± 0.02 |
| C/C=C/CCC#CCC | 2.45 ± 0.02 | -0.32 ± 0.02 |
| C/C=C\CC=C=CCC | 2.47 ± 0.02 | -0.20 ± 0.02 |
| CCC1=C[C@H]2CC[C@@H]1C2 | 3.64 ± 0.02 | -1.84 ± 0.02 |
| C.CCC1=CCCC#C1 | 4.13 ± 0.02 | 1.43 ± 0.02 |

---

Start: COC(C)CO/C(S)=C\O

| product | barrier (eV) | reaction energy (eV) |
|---|---|---|
| COC(C)CO.OC=C=S | 1.91 ± 0.03 | 1.27 ± 0.03 |
| CO[C@H](C)CO[C@H]1S[C@H]1O | 2.09 ± 0.03 | 0.06 ± 0.03 |
| COC(C)COC(=S)CO | 2.34 ± 0.03 | -0.46 ± 0.03 |